Calculated barriers (gas phase, electronic energies; relative to separate molecules; closed-shell steps only; ±0.7 kcal/mol)

Start: CCS/N=C\Br.O[C@@H]1C[C@@]1(S)Cl
→ CCSN[C@@H](Br)S[C@@]1(Cl)C[C@H]1O: barrier 30.5 kcal/mol  (addition)
→ CCSN[C@H](Br)O[C@@H]1C[C@@]1(S)Cl: barrier 46.1 kcal/mol  (addition)

---

Start: C[C@@H]1CCC(=S)[C@@](C)(O)C1
→ C[C@@H]1CC=C(S)[C@@](C)(O)C1: barrier 59.8 kcal/mol  ([1,3] hydrogen shift)
→ C=C[C@@H](C)C[C@](C)(O)C=S: barrier 65.0 kcal/mol
→ CC1=CC(C)CCC1=S.O: barrier 69.4 kcal/mol  (loss of water)
→ CC(=O)CC(C)CCC=S: barrier 87.8 kcal/mol
→ C.CC1CCC(=S)C(=O)C1: barrier 89.1 kcal/mol  (loss of methane)
→ CC(=O)C(=S)CCC(C)C: barrier 94.2 kcal/mol

---

Start: NC(=C=O)C1C=CC=C1O
→ N[C@@H]1C(=O)[C@H]2C=CC(=O)[C@@H]12: barrier 43.5 kcal/mol
→ NC(=C=O)C1C=CC(O)=C1: barrier 43.6 kcal/mol  ([1,5] shift of a group)

---

Start: C=CS[C@@H](C)[C@@H](Cl)C#CN
→ C=CSC(C)C=C=C=N.Cl: barrier 38.9 kcal/mol  (loss of hydrogen chloride)
→ CC1SCCC(N)=C=C1Cl: barrier 41.0 kcal/mol
→ C=CSC(C)C=C=C(N)Cl: barrier 42.4 kcal/mol  ([1,3] shift of a group)
→ C/C=C(/Cl)C#CN.CC=S: barrier 44.3 kcal/mol
→ C=CS/C(C)=C/C#CN.Cl: barrier 44.8 kcal/mol  (loss of hydrogen chloride)
→ C=CC(Cl)C#CN.CC=S: barrier 48.9 kcal/mol
→ C=CSC=C.NC=C=CCl: barrier 58.9 kcal/mol
→ C=CS[C@@H](C)[C@@H](Cl)C=C=N: barrier 75.5 kcal/mol

---

Start: C=C=N[C@@]1(C)CO[C@]1(C)O
→ C=C=NC(C)(CO)C(C)=O: barrier 39.6 kcal/mol
→ C=C=N/C(C)=C(\C)O.C=O: barrier 54.2 kcal/mol  (retro-[2+2] cycloaddition)
→ C=C/N=C(\C)COC(=C)O: barrier 59.1 kcal/mol
→ CC1=N[C@@]2(C)CO[C@@]2(O)C1: barrier 76.3 kcal/mol
→ C=C=NC(C)COC(C)=O: barrier 76.8 kcal/mol

---

Start: CN/N=C/C1CN1
→ C=[NH+][CH-]/C=N/NC: barrier 38.4 kcal/mol  (ring opening)